[1,3] shift of a group: 6 computed examples (gas phase, electronic energies; closed-shell steps only; machine-learned potential)

reaction energy in kcal/mol
CBC/C(=N\C)SNC → C=C(SNC)N(C)BC: -21.8 ± 0.6
CCOC(=S)S → CCSC(=O)S: -13.2 ± 0.4
COc1oc(Br)cc1Br → COC1=C(Br)C1C(=O)Br: +33.6 ± 0.7
CO/C=C1\N=C(C)COC1N → CC1=N[C@@](C)(C=O)[C@H](N)OC1: -17.9 ± 0.8
CO/C=C1\N=C(C)COC1N → CC1=N[C@@](C)(C=O)[C@@H](N)OC1: -18.6 ± 0.8
C/C=C1/OCCC1O → CC(O)C1=CCCO1: -0.6 ± 0.3